Calculated reactions and barriers (gas phase, electronic energies; relative to separate molecules; products apart, ions in contact; closed-shell steps only)

reactant: C/[C:1](N)=[C:2](/C)CN[PH2:3]
product: C[C@:1]1(N)[C@H:2](C)CN[PH:3]1
bonds: broken P3–H4; formed C1–P3, C2–H4
barrier: 48.6 ± 2.1 kcal/mol
reaction energy: -16.0 ± 0.6 kcal/mol

---

reactant: C#CN(C#[C:1]Cl)[SiH2:2]C
product: C#C[N+](/[C-]=[CH:1]/Cl)=[SiH:2]\C
bonds: broken Si2–H3; formed C1–H3
barrier: 42.6 ± 0.6 kcal/mol
reaction energy: 30.5 ± 2.1 kcal/mol

reactant: C[SiH2:2]N(C#CCl)C#[CH:1]
product: C/[SiH:2]=[N+](\C#CCl)[C-]=[CH2:1]
bonds: broken Si2–H3; formed C1–H3
barrier: 46.4 ± 0.6 kcal/mol
reaction energy: 38.0 ± 2.1 kcal/mol

reactant: C[SiH2]N(C#[CH:1])C#[C:2]Cl
product: C[SiH2][N+]1=C=[C:2](Cl)[CH:1]=[C-]1
bonds: formed C1–C2
barrier: 60.9 ± 2.1 kcal/mol
reaction energy: 14.7 ± 2.1 kcal/mol

---

reactant: OCC1CO[CH2:1][O:2][O:3]1
product: OCC(CO[CH:1]=[O:2])[OH:3]
bonds: broken C1–H4, O2–O3; formed O3–H4
barrier: 38.3 ± 2.1 kcal/mol
reaction energy: -72.3 ± 0.3 kcal/mol

reactant: C1OC[CH:3]([CH2:2][OH:1])OO1
product: C1OC[C:3](=[CH2:2])OO1.[OH2:1]
bonds: broken O1–C2, C3–H4; formed O1–H4
barrier: 75.1 ± 0.3 kcal/mol
reaction energy: 12.1 ± 0.3 kcal/mol

reactant: OC[CH:1]1[CH2:2]OCO[O:3]1
product: OC/[CH:1]=[CH:2]/OCO[OH:3]
bonds: broken C1–O3, C2–H4; formed O3–H4
barrier: 79.6 ± 0.3 kcal/mol
reaction energy: 12.5 ± 0.3 kcal/mol

reactant: OC[CH:1]1[CH2:2]OCO[O:3]1
product: OC[CH2:1][CH:2]1OCO[O:3]1
bonds: broken C1–O3, C2–H4; formed C1–H4, C2–O3
barrier: 85.5 ± 0.3 kcal/mol
reaction energy: -3.5 ± 0.3 kcal/mol

reactant: C1OC[CH:3]([CH2:2][OH:1])OO1
product: C1OC[CH2:3]OO1.[O:1]=[CH2:2]
bonds: broken O1–H4, C2–C3; formed C3–H4
barrier: 98.3 ± 0.3 kcal/mol
reaction energy: 20.2 ± 0.3 kcal/mol

---

reactant: C[C@:1]1([CH2:2][NH2:3])C[C@H](N)[N:4]=N1
product: C[C:1]1=N[NH:4]C(N)C1.[CH2:2]=[NH:3]
bonds: broken C1–C2, N3–H5; formed N4–H5
barrier: 51.7 ± 0.6 kcal/mol
reaction energy: 19.9 ± 0.6 kcal/mol

reactant: C[C@]1(CN)C[C@H:1]([NH2:2])[N:3]=N1
product: CC(CN)(C[CH:1]=[NH:2])N=[NH:3]
bonds: broken C1–N3, N2–H4; formed N3–H4
barrier: 57.5 ± 0.6 kcal/mol
reaction energy: 19.8 ± 0.6 kcal/mol

reactant: C[C@]1(CN)C[C@H:1](N)[N:2]=N1
product: CC1(CN)C[C:1](N)=[NH+:2][N-]1
bonds: broken C1–H3; formed N2–H3
barrier: 65.2 ± 0.6 kcal/mol
reaction energy: 23.5 ± 0.6 kcal/mol

reactant: C[C@]1(C[NH2:1])C[C@H](N)[N:2]=[N:3]1
product: C[C@@]12C[C@H](N)[N:2]([NH:1]C1)[NH:3]2
bonds: broken N1–H4; formed N1–N2, N3–H4
barrier: 68.4 ± 2.1 kcal/mol
reaction energy: 17.1 ± 0.6 kcal/mol

reactant: C[C@:1]1([CH2:2][NH2:3])C[C@H](N)N=N1
product: C[C@@H:1]1C[C@H](N)N=N1.[CH2:2]=[NH:3]
bonds: broken C1–C2, N3–H4; formed C1–H4
barrier: 102.9 ± 0.7 kcal/mol
reaction energy: 24.1 ± 0.6 kcal/mol

---

reactant: C#C/[CH:3]=C(\F)[NH2:4].C[C:1]1=[C:2](Br)CO1
product: C#C[C@H:3](C(F)=[NH:4])[C@@:2]1(Br)CO[C@@H:1]1C
bonds: broken N4–H5; formed C1–H5, C2–C3
barrier: 38.0 ± 0.9 kcal/mol
reaction energy: -31.4 ± 0.8 kcal/mol

---

reactant: C=C1OC[C@@H:1]2[S:2][CH2:3][C@H:4]12
product: C=C1OC[CH:1]=[CH:4]1.[S:2]=[CH2:3]
bonds: broken C1–S2, C3–C4
barrier: 56.2 ± 2.1 kcal/mol
reaction energy: 25.9 ± 0.6 kcal/mol

reactant: C=C1OC[C@@H:1]2[S:2][CH2:3][C@H:4]12
product: C=C(OC[CH:1]=[S:2])[CH:4]=[CH2:3]
bonds: broken C1–C4, S2–C3
barrier: 60.9 ± 2.1 kcal/mol
reaction energy: 18.9 ± 0.6 kcal/mol

reactant: C1S[C@H:4]2[CH2:3][O:2]C(=[CH2:1])[C@@H:5]12
product: C(S[CH:4]=[CH2:3])[CH:5]1C(=[O:2])[CH2:1]1
bonds: broken O2–C3, C4–C5; formed C1–C5
barrier: 65.2 ± 0.6 kcal/mol
reaction energy: 27.5 ± 0.6 kcal/mol

reactant: C=C1OC[C@@H]2[S:1][CH2:2][C@H:3]12
product: C=C1OCC([SH:1])[C:3]1=[CH2:2]
bonds: broken S1–C2, C3–H4; formed S1–H4
barrier: 85.7 ± 0.6 kcal/mol
reaction energy: 1.1 ± 0.6 kcal/mol

---

reactant: O=C1NC(=O)C2=C1[CH2:1][O:2]2
product: O=C1NC(=O)C(=[O:2])C1=[CH2:1]
bonds: broken C1–O2
barrier: 21.2 ± 0.6 kcal/mol
reaction energy: -47.2 ± 0.6 kcal/mol

reactant: O=C1C2=C(CO2)C(=[O:1])[NH:2]1
product: O=C1C2=C(CO2)C([OH:1])=[N:2]1
bonds: broken N2–H3; formed O1–H3
barrier: 56.3 ± 0.7 kcal/mol
reaction energy: 21.7 ± 0.6 kcal/mol

reactant: O=C1C2=C(OC2)C(=[O:2])[NH:1]1
product: O=C1C2=C(OC2)C([OH:2])=[N:1]1
bonds: broken N1–H3; formed O2–H3
barrier: 59.9 ± 0.7 kcal/mol
reaction energy: 21.6 ± 0.6 kcal/mol

reactant: O=C1NC(=[O:1])C2=C1O[CH2:2]2
product: [O-]C1=C2O[CH:2]=C2C([OH:1])=[NH+]1
bonds: broken C2–H3; formed O1–H3
barrier: 82.5 ± 0.6 kcal/mol
reaction energy: 48.4 ± 0.6 kcal/mol

---

reactant: CC(=O)N1NN1[N:1]=S.CCC/C=C/[PH2:2]
product: CC(=O)N1NN1[NH+:1]=S.CCC/C=C/[PH-:2]
bonds: broken P2–H3; formed N1–H3
barrier: 15.3 ± 2.2 kcal/mol
reaction energy: 0.4 ± 2.2 kcal/mol